Computed activation energies (gas phase, electronic energies; relative to separate molecules; closed-shell steps only; from a machine-learned potential)

C[C@]12C[Si@H]1[C@H]2C=S
1. C[C@H]1C[Si@@]23S[C@@H]2[C@@H]13; Ea = 69 ± 2 kJ/mol
2. C[C-]1C=C[SH+][SiH]=C1; Ea = 162 ± 2 kJ/mol
3. C=C(C)/[SiH]=C\C=S; Ea = 191 ± 2 kJ/mol
4. C=[SiH]/C(C)=C\C=S; Ea = 200 ± 9 kJ/mol
5. C[C@]12C[Si@H]1/C2=C\S; Ea = 246 ± 2 kJ/mol


CCC(C)(S)CNCN
1. C=NCC(C)(S)CC.N; Ea = 247 ± 3 kJ/mol
2. C=N.CCC(C)(S)CN; Ea = 248 ± 3 kJ/mol
3. CCC(C)=S.CNCN; Ea = 296 ± 3 kJ/mol
4. CC.CC(=S)CNCN; Ea = 323 ± 3 kJ/mol


CCCCOC(=O)OC
1. C=CCC.COC(=O)O; Ea = 215 ± 2 kJ/mol
2. CCCCOC.O=C=O; Ea = 309 ± 2 kJ/mol
3. CO[C@]1(O)OCC[C@@H]1C; Ea = 378 ± 2 kJ/mol
4. COC(=O)CCCCO; Ea = 414 ± 2 kJ/mol
5. CCCC=O.CO[C]O; Ea = 447 ± 2 kJ/mol


O=S(=O)(Cl)COC(F)(F)F.[CH2-][S+](C)C
1. C[S+](C)C.O=S([O-])(Cl)=COC(F)(F)F; Ea = 5 ± 4 kJ/mol


CC[C@]1(C)OC[C@H]1O
1. C=O.CC/C(C)=C/O; Ea = 258 ± 2 kJ/mol
2. C=C(CC)C(O)CO; Ea = 258 ± 1 kJ/mol
3. CCC1(C)C=CO1.O; Ea = 339 ± 1 kJ/mol
4. CCC(C)OCC=O; Ea = 339 ± 1 kJ/mol
5. CCC(C)(C=O)OC; Ea = 342 ± 1 kJ/mol


C=C=C(F)C(Br)=C=O
1. C=C1C(=O)C(Br)=C1F; Ea = 63 ± 2 kJ/mol
2. C=C=C=C(Br)C(=O)F; Ea = 167 ± 2 kJ/mol
3. C#CC1(F)C(O)=C1Br; Ea = 250 ± 2 kJ/mol